Isomers, calculated energies in kcal/mol (gas phase, no zero-point energy; best shapes found; machine-learned potential)

isomer,energy
CCC/C(C)=C(\N)C#N,0.0
C=C(CCC)C(=N)C=N,18.3 ± 0.7
CCCC1=C(N)C(=N)C1,19.0 ± 0.7
C=C(CCC)C(N)=C=N,30.8 ± 0.7
C=C(CCC)C1(N)C=N1,43.2 ± 0.7
C=C(CCC)C(=N)[C]N,49.2 ± 0.7
CCC/C(C)=C(/[NH-])C#[NH+],68.4 ± 2.1

isomer,energy
C[C@H]1CC(O)=C[C@@H]1C(=S)Br,0.0
CCCC1O/C1=C/C(=S)Br,33.1 ± 0.7
CCCC(O)C#CC(=S)Br,37.2 ± 0.7
CC[C@H]1C(=C=C(S)Br)[C@H]1O,58.4 ± 0.7
CCCC1OC1=C=C(S)Br,60.0 ± 0.7
CC[C@H]1[C@H](O)[C@@H]1C1=C(Br)S1,62.9 ± 0.7

isomer,energy
C#C/C(SC)=C(\C=O)OC,0.0
C=C=C(SC)C(=C=O)OC,8.5 ± 0.7
COC1=COC=C=C1SC,10.5 ± 0.7

isomer,energy
OCC1CCCO1,0.0
OC/C=C/CCO,12.3 ± 0.3
OCCC1CCO1,18.6 ± 0.3
OCCCC1CO1,20.8 ± 0.3

isomer,energy
O=C(O)OC(Cl)C=C=S,0.0
O=C(O)OC(Cl)C#CS,16.4 ± 0.6
O=C(O)OC(S)=C=CCl,18.2 ± 0.6
O[C@H]1OC(=C=S)[C@@H](Cl)O1,25.2 ± 0.7

isomer,energy
C=C=CC(=O)C(C)C,0.0
C#C/C=C(\O)C(C)C,4.6 ± 0.3
C=C=CC(O)=C(C)C,7.2 ± 0.3
C=C=C=C(O)C(C)C,16.9 ± 0.3

isomer,energy
C=C=CC(=C=O)C=S,0.0
C#CCC(=C=O)C=S,0.4 ± 0.6
O=C=C1C=C=CSC1,9.4 ± 0.6

isomer,energy
CSCC(=O)O,0.0
CSC=C(O)O,19.2 ± 0.4
COC1(O)CS1,34.9 ± 0.4

isomer,energy
C=C/N=C(\CN)ON,0.0
NCC1(ON)CC=N1,10.7 ± 0.6
NO[C-]1C[NH2+]CC=N1,51.2 ± 0.7

isomer,energy
O=C(CO)C1COCNC1=O,0.0
O=C(CO)C1=C(O)NCOC1,3.3 ± 0.8
NCOCC1C(=O)COC1=O,7.5 ± 0.8
O=C(CO)C1COCN=C1O,9.1 ± 0.8
O=C1NCOCC1/C(O)=C\O,11.4 ± 0.8
C=NC(=O)C(CO)C(=O)CO,18.4 ± 0.8
N=COCC(C=O)C(=O)CO,20.5 ± 0.8
O=C=NCOC/C=C(\O)CO,21.2 ± 0.8